Easiest reactions found, calculated (gas phase, no zero-point energy; reactants and products apart; closed-shell steps only)

C=C[C@@H]1N[C@@H](OC(C)(C)O)S1
* C=CC([S-])/[NH+]=C\OC(C)(C)O, activation energy 132 ± 3 kJ/mol, reaction energy 72 ± 3 kJ/mol
* C/C=C\NC(=S)OC(C)(C)O, activation energy 228 ± 9 kJ/mol, reaction energy -123 ± 3 kJ/mol
* C.C=C[C@@H]1N[C@@H](OC(C)=O)S1, activation energy 363 ± 3 kJ/mol, reaction energy -7 ± 3 kJ/mol

---

C#CCSC#N.C/N=C/NOC
* C#CCSC(=N)C(N=C)NOC, activation energy 166 ± 4 kJ/mol, reaction energy -31 ± 4 kJ/mol

---

C=C=C(C)CC(=C)SN
* C=C1CC(C)(SN)C1=C, activation energy 248 ± 9 kJ/mol, reaction energy -35 ± 3 kJ/mol
* C#C[C@@]1(C)C[C@@]1(C)SN, activation energy 252 ± 3 kJ/mol, reaction energy 32 ± 3 kJ/mol
* C=C/C(C)=C/C(=C)SN, activation energy 269 ± 3 kJ/mol, reaction energy -65 ± 3 kJ/mol
* C=C=C(C)CC(C)=S=N, activation energy 315 ± 3 kJ/mol, reaction energy 61 ± 3 kJ/mol

---

FCCCF.[OH+]=C1CN2C[BH-]12
* C=NCC(O)(BF)CCCF, activation energy 180 ± 3 kJ/mol, reaction energy -287 ± 3 kJ/mol
* C=NC[BH-](F)C(=[OH+])CCCF, activation energy 182 ± 4 kJ/mol, reaction energy -234 ± 3 kJ/mol
* OC1(CCCF)CN1CBF, activation energy 191 ± 3 kJ/mol, reaction energy -251 ± 3 kJ/mol

---

CCCC1(N)CBCC1
* BCC(N)(C=C)CCC, activation energy 177 ± 3 kJ/mol, reaction energy 118 ± 3 kJ/mol
* CCCC1=CBCC1.N, activation energy 192 ± 3 kJ/mol, reaction energy 27 ± 3 kJ/mol
* CCCC1=[NH+][BH-](C)CC1, activation energy 229 ± 3 kJ/mol, reaction energy -68 ± 3 kJ/mol
* C=BCC(C)(N)CCC, activation energy 283 ± 3 kJ/mol, reaction energy 111 ± 3 kJ/mol
* CCCC1([NH3+])C[BH-]2CC21, activation energy 361 ± 3 kJ/mol, reaction energy 225 ± 3 kJ/mol
* CCBCC(=N)CCC, activation energy 403 ± 3 kJ/mol, reaction energy 37 ± 3 kJ/mol
* CCC.N=C1CBCC1, activation energy 424 ± 3 kJ/mol, reaction energy 67 ± 3 kJ/mol

---

CCC(C)CN=C(C)C
* C/C=C\C.C=NC(C)C, activation energy 255 ± 3 kJ/mol, reaction energy 117 ± 3 kJ/mol
* C=CCC.C=NC(C)C, activation energy 263 ± 3 kJ/mol, reaction energy 122 ± 3 kJ/mol